Computed reactant, transition state and product (gas phase, electronic energies; from a machine-learned potential, ±0.7 kcal/mol)

OB(O)n1ccnn1 → O=[B-](O)n1ccn[nH+]1 ([1,4] hydrogen shift)

Start (Å)
C 1.660 1.453 0.318
C 0.358 1.291 -0.058
N 0.130 -0.043 0.037
N 1.261 -0.667 0.459
N 2.179 0.226 0.628
B -1.062 -0.857 -0.226
O -2.166 -0.200 -0.643
O -1.006 -2.191 -0.044
H 2.251 2.346 0.388
H -0.406 1.976 -0.376
H -2.906 -0.790 -0.796
H -0.131 -2.461 0.256

Saddle point (Å), 26.9 kcal/mol above the start
C 1.677 1.317 0.341
C 0.351 1.332 -0.066
N -0.047 0.056 -0.029
N 0.988 -0.667 0.376
N 2.045 0.045 0.609
B -1.222 -0.979 -0.260
O -2.367 -0.376 -0.683
O -0.802 -2.166 0.015
H 2.370 2.130 0.452
H -0.307 2.127 -0.364
H -3.065 -1.019 -0.817
H 0.542 -1.717 0.370

Product (Å), 24.7 kcal/mol from the start
C 1.656 1.297 0.336
C 0.324 1.251 -0.064
N -0.032 -0.032 -0.014
N 1.032 -0.693 0.392
N 2.073 0.051 0.617
B -1.292 -1.021 -0.275
O -2.332 -0.223 -0.691
O -1.011 -2.231 -0.040
H 2.319 2.136 0.434
H -0.371 2.010 -0.370
H -3.111 -0.754 -0.862
H 0.906 -1.706 0.479

Bond lengths, start to saddle to product (Å; atoms in order): O8-H12 0.96, 1.46, 2.05; N4-H12 2.28, 1.14, 1.02


C=C1C2O[B-]12[NH+](C)C(C)C#N → C=C=CB([O-])[NH+](C)C(C)C#N

Start (Å)
C 0.248 -2.868 -0.096
C 0.083 -1.858 0.770
B -0.348 -0.442 1.151
O -0.192 -0.479 2.573
C 0.863 -1.160 1.777
H 1.058 -3.575 0.009
H -0.436 -3.017 -0.921
H 1.900 -0.966 1.980
C 0.383 1.954 1.094
N -0.487 0.938 0.436
C -0.283 0.905 -1.044
C -1.321 0.030 -1.729
C 1.092 0.486 -1.344
N 2.179 0.238 -1.647
H 1.414 1.688 0.887
H 0.205 1.893 2.162
H 0.152 2.941 0.702
H -1.452 1.240 0.566
H -0.378 1.935 -1.394
H -1.187 0.097 -2.806
H -2.320 0.386 -1.484
H -1.215 -1.003 -1.415

Saddle point (Å), 5.8 kcal/mol above the start
C 0.386 -2.811 -0.152
C 0.297 -1.820 0.746
B -0.229 -0.409 1.219
O -0.501 -0.415 2.532
C 1.073 -1.137 1.708
H 1.230 -3.488 -0.166
H -0.364 -2.945 -0.919
H 1.669 -1.356 2.579
C 0.459 1.991 1.010
N -0.433 0.955 0.420
C -0.346 0.901 -1.065
C -1.424 -0.002 -1.641
C 1.005 0.496 -1.475
N 2.063 0.255 -1.870
H 1.482 1.729 0.756
H 0.330 1.948 2.085
H 0.199 2.971 0.614
H -1.392 1.222 0.639
H -0.483 1.921 -1.430
H -1.350 -0.006 -2.725
H -2.407 0.377 -1.364
H -1.307 -1.016 -1.270

Product (Å), -64.1 kcal/mol from the start
C 0.961 -2.781 -0.522
C 0.710 -2.045 0.530
B -0.626 -0.144 1.645
O -1.569 0.170 2.410
C 0.415 -1.316 1.578
H 1.782 -2.544 -1.182
H 0.350 -3.645 -0.747
H 0.853 -1.622 2.525
C 0.820 1.910 0.909
N -0.358 1.114 0.508
C -0.440 0.887 -0.957
C -1.577 -0.067 -1.288
C 0.849 0.429 -1.492
N 1.859 0.131 -1.968
H 1.712 1.304 0.778
H 0.705 2.170 1.958
H 0.901 2.815 0.308
H -1.198 1.628 0.773
H -0.622 1.857 -1.427
H -1.691 -0.143 -2.366
H -2.503 0.308 -0.857
H -1.374 -1.057 -0.886

Changing bonds at start, saddle and product (Å; atoms numbered as listed): C2-B3 1.53, 1.58, 2.58; O4-C5 1.49, 1.92, 2.61


CCC#C/C(=N\C)C(C)F → C=NC(=C=CCC)C(C)F ([1,5] hydrogen shift)

Start (Å)
C -2.001 -0.467 2.698
C -0.619 -1.069 2.441
C -0.021 -0.568 1.207
C 0.453 -0.134 0.183
C 1.021 0.355 -1.044
N 1.585 1.491 -1.194
C 1.665 2.372 -0.042
C 0.909 -0.540 -2.254
C -0.517 -0.751 -2.695
F 1.461 -1.781 -1.940
H -1.934 0.615 2.795
H -2.422 -0.871 3.616
H -2.678 -0.694 1.877
H -0.688 -2.156 2.383
H 0.047 -0.838 3.274
H 1.805 3.392 -0.390
H 2.533 2.097 0.558
H 0.781 2.317 0.596
H 1.518 -0.098 -3.040
H -0.959 0.200 -2.989
H -0.542 -1.430 -3.545
H -1.102 -1.177 -1.882

Saddle point (Å), 44.4 kcal/mol above the start
C -1.803 0.311 2.823
C -0.460 -0.322 2.470
C -0.065 -0.058 1.061
C 0.256 -0.693 -0.017
C 0.948 -0.120 -1.111
N 1.467 1.074 -0.957
C 1.500 1.724 0.214
C 0.954 -0.734 -2.480
C -0.440 -1.005 -2.990
F 1.644 -1.944 -2.415
H -1.770 1.391 2.677
H -2.056 0.116 3.863
H -2.594 -0.090 2.193
H -0.489 -1.399 2.626
H 0.315 0.081 3.126
H 1.498 2.805 0.165
H 2.053 1.271 1.035
H 0.171 1.145 0.823
H 1.512 -0.081 -3.149
H -0.975 -0.064 -3.121
H -0.389 -1.519 -3.947
H -0.984 -1.624 -2.278

Product (Å), 5.1 kcal/mol from the start
C -2.230 -0.352 2.265
C -0.820 0.223 2.181
C -0.603 0.981 0.901
C 0.265 0.652 -0.022
C 1.106 0.417 -1.004
N 2.389 1.017 -1.073
C 3.116 0.973 -0.032
C 0.764 -0.420 -2.202
C -0.614 -1.026 -2.183
F 1.699 -1.459 -2.276
H -2.978 0.434 2.167
H -2.388 -0.850 3.220
H -2.399 -1.077 1.469
H -0.080 -0.574 2.258
H -0.654 0.900 3.022
H 4.082 1.463 -0.051
H 2.806 0.460 0.879
H -1.230 1.852 0.732
H 0.922 0.188 -3.095
H -1.372 -0.246 -2.154
H -0.756 -1.623 -3.081
H -0.733 -1.665 -1.311

Bond lengths, start to saddle to product (Å; atoms in order): C7-H18 1.09, 1.57, 4.50; C3-H18 3.06, 1.25, 1.09